Calculated reactions (gas phase, no zero-point energy; closed-shell steps only; from a machine-learned potential, ±0.5 kcal/mol)

Reactant: C=C/C(C)=[O+]\COC
Product: CC1=CC[O+](C)CO1
Barrier: 22 kcal/mol

Reactant: C=C/C(C)=[O+]\COC
Product: C/C=C(/C)O/C=[O+]\C
Barrier: 33 kcal/mol

Reactant: C=C/C(C)=[O+]\COC
Product: C=C=C(C)OC[OH+]C
Barrier: 47 kcal/mol

Reactant: C=C/C(C)=[O+]\COC
Product: C=O.C=[O+]/C(C)=C/C
Barrier: 52 kcal/mol

Reactant: C=C/C(C)=[O+]\COC
Product: C=C/C(C)=[O+]/C.C=O
Barrier: 63 kcal/mol

Reactant: C=C(C)CC(=S)OCc1ccc(C(F)(F)F)cc1
Product: CC(C)=CC(=S)OCc1ccc(C(F)(F)F)cc1
Barrier: 85 kcal/mol